Isomers, calculated energies in kcal/mol (gas phase, no zero-point energy; best shapes found; from a machine-learned potential)

NC1N=CCC(=O)NN1  0.0
N=C/N=C\CC(=N)ON  36.3 ± 0.6
NNC1N=CC=C1ON  59.5 ± 0.6
NO[C@@]12CC=N[C@@H]1NN2  65.9 ± 0.6
C1[C@H]2NO[C@@]13NN[C@H]3N2  85.0 ± 0.6

C/N=C(N)\C=P\C  0.0
C/N=C(N)\C=P/C  0.4 ± 0.5
C=NC(=N)CPC  2.3 ± 0.5
CNC1=NC1PC  24.6 ± 0.5
C/N=C1/NC1PC  29.8 ± 0.5

NC1(CO)CCCC1  0.0
CCC1(N)CCOC1  8.7 ± 0.6
CC[C@@H]1COC[C@@H]1N  10.9 ± 0.6
CCOCC(=N)CC  17.4 ± 0.6
C=CC(N)(CC)CO  18.0 ± 0.6
CCC(=N)CCOC  20.3 ± 0.6
CCC1([NH3+])[CH-]OCC1  79.9 ± 0.6

NCC(=O)NCB(O)O  0.0
NCB(O)OC(=O)CN  14.8 ± 0.6
N/C=C(/O)NCB(O)O  28.7 ± 0.6
OB(O)CNC1(O)CN1  38.8 ± 0.6
N/C=C(\[O-])[NH2+]CB(O)O  46.7 ± 0.6
[O-]C1([NH2+]CB(O)O)CN1  64.4 ± 0.6

FC1CCSS1  0.0
CC1C(F)S1=S  29.9 ± 0.4
FSCCC=S  32.2 ± 0.4

CO/N=C(\O)CNCC(C)=O  0.0
C=C(CNC/C(O)=N/O)OC  11.5 ± 0.8
C=NCC(C)(OC)/C(O)=[NH+]/[O-]  19.2 ± 0.8
CO[C@@]1(C)CNC[C@]1(O)N=O  21.8 ± 0.8
C=NC[C@](O)(N=O)[C@@H](C)OC  35.3 ± 0.8

C=CCCNC(=O)CN  0.0
NCC(=O)NCC1CC1  5.6 ± 0.6
CCC/C=N\C(=O)CN  5.8 ± 0.6
N/C=C(/O)NCC1CC1  32.5 ± 0.6
OC1(NCC2CC2)CN1  44.3 ± 0.6

CCC(=O)OC/C(Br)=C(\O)Cl  0.0
C=C(Br)C(O)(Cl)OC(=O)CC  0.6 ± 0.8
C/C=C1/OC[C@@H](Br)[C@](O)(Cl)O1  13.8 ± 0.8

O=C1NSCC(F)(F)C1=O  0.0
NC(=O)C(=O)C(F)(F)C=S  0.1 ± 0.7
O=C1C(O)=NSCC1(F)F  2.1 ± 0.7
N=C(O)C(=O)C(F)(F)C=S  14.4 ± 0.7
O=C1N2SCC(F)(F)C12O  30.6 ± 0.7

S=C1C=CN=PC1  0.0
S=C1CC=CN=P1  5.5 ± 0.5
S=C1C2C=NP1C2  14.7 ± 0.5
S=C=P1=NC=CC1  38.2 ± 2.1